Isomers by computed energy, kJ/mol (gas phase, electronic energies; best shapes found; ±2 kJ/mol)

CC/N=C(\Br)C(C)(C)C  0
CC(C)(C)/C=N/CCBr  25
CCN(C)C(Br)=C(C)C  63

CCOC/C(C)=N\C  0
C=C(CN)COCC  8
CCOCC1(C)CN1  37